Easiest reactions found, calculated (gas phase, electronic energies; reactants and products apart; closed-shell steps only)

product, barrier, reaction energy (kcal/mol)

From CC1NN=C(F)C=C1O
CC1=C(O)C=C(F)NN1	55.7 ± 0.7	+14.1 ± 0.6
CC1NN=C(F)CC1=O	62.4 ± 0.6	-6.4 ± 0.6
O[C@@]12C=C(F)NN[C@@H]1C2	75.1 ± 0.6	+31.2 ± 0.6
CC1NNC(F)=CC1=O	79.1 ± 0.6	-1.7 ± 0.6

From OC1=C(Br)CC1O
C=C(Br)/C(O)=C/O	29.0 ± 0.5	-8.1 ± 0.5
C=C(Br)/C(O)=C\O	42.1 ± 0.5	-3.1 ± 0.5
O[C][C@@]1(Br)C[C@H]1O	56.0 ± 0.5	+40.7 ± 0.5
O[C@@]12O[C@@H]1C[C@H]2Br	69.6 ± 0.5	+12.6 ± 0.5
O=C=C(Br)CCO	77.6 ± 0.5	-3.8 ± 0.5
C/C(Br)=C(/O)C=O	79.5 ± 0.5	-20.2 ± 0.5

From N/C=C(/Cl)ON.NOCCNS
NO[C@@H](Cl)[C@@H](N)NOCCNS	51.0 ± 0.8	-26.8 ± 0.8

From ClC12OP1CP2.FC1=C2CN2C=C1
FC1=CC=NCC1=P12CPC1(Cl)O2	28.6 ± 2.2	-37.7 ± 1.0

From C[C@@H](F)[C@@H](C)/N=C/N=S
CC(F)C(C)N1C2N=S21	20.0 ± 2.1	-7.7 ± 2.1
C[C@@H](F)[C@@H](C)N=C=NS	51.1 ± 2.1	-17.8 ± 2.1
C/C=C(C)/N=C/N=S.F	60.3 ± 2.1	+10.3 ± 2.1
C=CC(C)/N=C/N=S.F	60.8 ± 2.1	+17.6 ± 2.1
C/C=N\CN=S.C=CF	64.3 ± 2.1	+36.2 ± 2.1
C[C@@H](F)[C@H]1CN1/C=N/S	69.2 ± 2.1	-2.1 ± 2.1

From CC(S)(OCO)C(=N)N
CC(=S)C(=N)N.OCO	31.7 ± 0.6	+9.2 ± 0.6
C=O.CC(O)(S)C(=N)N	49.2 ± 0.6	+11.1 ± 0.6